Computed reactions, easiest found (electronic energies, gas phase; reactants and products apart; from a machine-learned potential)

reactant: C=C[C@H](C)[C@](O)(CC)SCC
product: C/C=C/C.CCSC(=O)CC
barrier: 44 ± 1 kcal/mol
reaction energy: -2 ± 1 kcal/mol

reactant: C=C[C@H](C)[C@](O)(CC)SCC
product: CCS[C@]1(CC)O[C@@H](C)[C@@H]1C
barrier: 64 ± 1 kcal/mol
reaction energy: 0 ± 1 kcal/mol

reactant: C=C[C@H](C)[C@](O)(CC)SCC
product: C=CCC.CCSC(=O)CC
barrier: 85 ± 1 kcal/mol
reaction energy: 0 ± 1 kcal/mol

reactant: CC1=CCOC(O)C1
product: C/C(=C/CO)CC=O
barrier: 47 ± 1 kcal/mol
reaction energy: 11 ± 1 kcal/mol

reactant: CC1=CCOC(O)C1
product: C=CC(=C)C.O=CO
barrier: 48 ± 1 kcal/mol
reaction energy: 10 ± 1 kcal/mol

reactant: CC1=CCOC(O)C1
product: C=C(C)CCOC=O
barrier: 57 ± 1 kcal/mol
reaction energy: -2 ± 1 kcal/mol

reactant: CC1=CCOC(O)C1
product: CC(=C/CO)/C=C/O
barrier: 74 ± 1 kcal/mol
reaction energy: 16 ± 1 kcal/mol

reactant: CC1=CCOC(O)C1
product: CC(C)=CCOC=O
barrier: 86 ± 1 kcal/mol
reaction energy: -2 ± 1 kcal/mol

reactant: N=NC(S)CO.NC1=COC1N
product: N=C1[C@H](N)O[C@H]1N(N)[C@@H](S)CO
barrier: 25 ± 2 kcal/mol
reaction energy: -32 ± 1 kcal/mol

reactant: CC1=C[SiH]1O.NC1(O)CS1
product: C=C(C)[SiH]=O.NC1(O)CS1
barrier: 26 ± 1 kcal/mol
reaction energy: -1 ± 1 kcal/mol

reactant: CC1=C[SiH]1O.NC1(O)CS1
product: C[C@]1(N[C@@]2(O)CS2)C[Si@@H]1O
barrier: 47 ± 1 kcal/mol
reaction energy: -11 ± 1 kcal/mol

reactant: CC1=C[SiH]1O.NC1(O)CS1
product: C[C@H]1[C@H](N[C@@]2(O)CS2)[Si@@H]1O
barrier: 56 ± 1 kcal/mol
reaction energy: -13 ± 1 kcal/mol

reactant: OC1COOC(Cl)=C1F
product: C=O.O=C(Cl)/C(F)=C\O
barrier: 7 ± 1 kcal/mol
reaction energy: -53 ± 1 kcal/mol

reactant: OC1COOC(Cl)=C1F
product: C=O.O=C(Cl)/C(F)=C/O
barrier: 8 ± 1 kcal/mol
reaction energy: -52 ± 1 kcal/mol

reactant: FC[C@]1([SiH2][SiH3])BS[C@@H]1S
product: C=C([SiH2][SiH3])C(S)SBF
barrier: 21 ± 1 kcal/mol
reaction energy: -31 ± 1 kcal/mol

reactant: FC[C@]1([SiH2][SiH3])BS[C@@H]1S
product: FCC12[BH2-][S+]([SiH2][SiH2]1)C2S
barrier: 28 ± 1 kcal/mol
reaction energy: -6 ± 1 kcal/mol

reactant: FC[C@]1([SiH2][SiH3])BS[C@@H]1S
product: B=S.FC/C(=C\S)[SiH2][SiH3]
barrier: 33 ± 1 kcal/mol
reaction energy: 16 ± 1 kcal/mol

reactant: FC[C@]1([SiH2][SiH3])BS[C@@H]1S
product: FCC(BS)(C=S)[SiH2][SiH3]
barrier: 35 ± 1 kcal/mol
reaction energy: -1 ± 1 kcal/mol

reactant: FC[C@]1([SiH2][SiH3])BS[C@@H]1S
product: BSC(S)/C(=C/F)[SiH2][SiH3]
barrier: 37 ± 1 kcal/mol
reaction energy: 15 ± 1 kcal/mol

reactant: FC[C@]1([SiH2][SiH3])BS[C@@H]1S
product: BSC(S)/C(CF)=[SiH]\[SiH3]
barrier: 49 ± 1 kcal/mol
reaction energy: 32 ± 1 kcal/mol

reactant: N=C(F)C1(N)CC1
product: F.N#CC1(N)CC1
barrier: 50 ± 1 kcal/mol
reaction energy: 6 ± 1 kcal/mol

reactant: N=C(F)C1(N)CC1
product: NC1=C(F)NCC1
barrier: 59 ± 2 kcal/mol
reaction energy: -1 ± 1 kcal/mol

reactant: N=C(F)C1(N)CC1
product: N=C(F)C1([NH3+])[CH-]C1
barrier: 76 ± 1 kcal/mol
reaction energy: 72 ± 1 kcal/mol

reactant: N=C(F)C1(N)CC1
product: N=C=C(N)CCF
barrier: 84 ± 1 kcal/mol
reaction energy: 18 ± 1 kcal/mol

reactant: N=C(F)C1(N)CC1
product: N=C1CCC1(N)F
barrier: 87 ± 1 kcal/mol
reaction energy: 2 ± 1 kcal/mol

reactant: N=C(F)C1(N)CC1
product: NC1(F)NC12CC2
barrier: 88 ± 1 kcal/mol
reaction energy: 32 ± 1 kcal/mol

reactant: N=C(F)C1(N)CC1
product: NC1(/N=C/F)CC1
barrier: 96 ± 2 kcal/mol
reaction energy: 12 ± 1 kcal/mol

reactant: N#CC12CCC1=CO2
product: N#CC1=C(C=O)CC1
barrier: 19 ± 1 kcal/mol
reaction energy: -50 ± 1 kcal/mol

reactant: N#CC12CCC1=CO2
product: C=C1[CH-][O+]=C(C#N)C1
barrier: 50 ± 1 kcal/mol
reaction energy: -20 ± 2 kcal/mol